Calculated relative energies of isomers, eV (gas phase, no zero-point energy; best shapes found; machine-learned potential)

isomer,energy
CC[C@@]1(C)NCN(C=S)[C@@H]1C,0.00
CC[C@@]1(C)NCN(C=S)[C@H]1C,0.01 ± 0.03
CC[C@@H]1CNCN(C=S)[C@@H]1C,0.04 ± 0.03
C=C(CC)C(C)N(C=S)CN,0.62 ± 0.03
C=C(CC)[C@@H](C)N1CN[C@H]1S,1.91 ± 0.03

isomer,energy
C=CC(=O)OCCC#N,0.00
C=CC(=O)OCC=C=N,1.09 ± 0.03
CC1N=C=CCOC1=O,1.65 ± 0.03

isomer,energy
CC(C=O)C(=O)OC[Si](C)(C)C,0.00
CO/C=C/C(=O)OC[Si](C)(C)C,0.59 ± 0.04
COC1C=C(OC[Si](C)(C)C)O1,2.35 ± 0.04

isomer,energy
CN(C)/C=C/C1OC[SiH2]O1,0.00
CN(C)C/C=C1\OC[SiH2]O1,0.16 ± 0.03
CN(C)/C=C/C(=O)OC[SiH3],0.45 ± 0.03
CN1CC1/C=C(\O)OC[SiH3],1.96 ± 0.03

isomer,energy
C=CC(=O)OCC#CC,0.00
C=C=C(C)OC(=O)C=C,0.10 ± 0.02
C=C=C(O)OCC#CC,1.90 ± 0.02
CC1=C2COC(=CC1)O2,2.32 ± 0.02

isomer,energy
CN1C=C[SiH](N)C1,0.00
C=C1N[SiH2]CN1C,0.59 ± 0.02
CN1[C]C[SiH](N)C1,1.40 ± 0.02
C#CN(C)C[SiH2]N,2.12 ± 0.02
CN1[C]CN[SiH2]C1,2.28 ± 0.02
C#C[NH+](C)C[SiH-]N,4.75 ± 0.02